Lowest calculated barriers found (electronic energies, gas phase; relative to separate molecules; products apart, ions in contact; machine-learned potential, ±0.8 kcal/mol)

{"reactant": "COC[O+](C)COC(F)(F)F", "reactions_kcal_mol": [{"product": "C=[O+]C(F)(F)F.COCOC", "barrier": 40.9, "reaction_energy": 37.1, "type": "dissociation"}, {"product": "C=O.C[O+](C)COC(F)(F)F", "barrier": 57.7, "reaction_energy": 7.7, "type": "loss of formaldehyde"}, {"product": "C.C/[O+]=C\\OCOC(F)(F)F", "barrier": 64.6, "reaction_energy": -13.6, "type": "loss of methane"}]}


{"reactant": "COC(=O)SN.O=C(Cl)CCCl", "reactions_kcal_mol": [{"product": "COC(=O)SNC(O)(Cl)CCCl", "barrier": 36.0, "reaction_energy": -7.0, "type": "addition"}, {"product": "COC(O)(O/C(Cl)=C\\CCl)SN", "barrier": 46.4, "reaction_energy": 27.6, "type": "addition"}, {"product": "COC(Cl)(CCCl)OC(=O)SN", "barrier": 50.9, "reaction_energy": 2.3}, {"product": "COC(=O)SNCCC(=O)Cl.Cl", "barrier": 59.1, "reaction_energy": -0.9}]}